Calculated reactions, lowest barriers found (gas phase, electronic energies; products apart; closed-shell steps only)

CC1=C(C(C)(C)N)COC1O

| product | barrier (kcal/mol) | reaction energy (kcal/mol) | kind |
|---|---|---|---|
| C/C(C=O)=C(/CO)C(C)(C)N | 45 ± 1 | +11 ± 1 |  |
| Cc1cocc1C(C)(C)N.O | 62 ± 1 | -1 ± 1 | loss of water |
| CC(C)(N)[C@@H]1CO[C@H]2O[C@]21C | 71 ± 1 | +13 ± 1 |  |
| C=C(C)C1=C(C)C(O)OC1.N | 73 ± 1 | +13 ± 1 | loss of ammonia |

CC(=O)CC(Cl)CCC(F)(F)F

| product | barrier (kcal/mol) | reaction energy (kcal/mol) | kind |
|---|---|---|---|
| CC(=O)/C=C/CCC(F)(F)F.Cl | 56 ± 1 | +18 ± 1 | loss of hydrogen chloride |
| CC(=O)/C=C\CCC(F)(F)F.Cl | 56 ± 1 | +19 ± 1 | loss of hydrogen chloride |
| CC(=O)C/C=C/CC(F)(F)F.Cl | 58 ± 1 | +20 ± 1 | loss of hydrogen chloride |
| C=C(C)O.FC(F)(F)C/C=C/Cl | 68 ± 1 | +38 ± 1 |  |
| C=C(C)O.FC(F)(F)C/C=C\Cl | 68 ± 1 | +37 ± 1 |  |
| C=C(O)CC(Cl)CCC(F)(F)F | 70 ± 1 | +12 ± 1 | [1,3] hydrogen shift |
| C/C(O)=C/C(Cl)CCC(F)(F)F | 72 ± 1 | +10 ± 1 | [1,3] hydrogen shift |
| CC(=O)CC(Cl)CC=C(F)F.F | 75 ± 1 | +32 ± 1 | loss of hydrogen fluoride |
| C.O=C=CC(Cl)CCC(F)(F)F | 90 ± 1 | +28 ± 1 | loss of methane |
| C=C=O.CC(Cl)CCC(F)(F)F | 93 ± 1 | +27 ± 1 | loss of ketene |

C=NC1(OCC)NCO1

| product | barrier (kcal/mol) | reaction energy (kcal/mol) | kind |
|---|---|---|---|
| C=NC(=N)OCC.C=O | 28 ± 1 | +2 ± 1 | retro-[2+2] cycloaddition |
| C=N.C=NC(=O)OCC | 41 ± 1 | -8 ± 1 | retro-[2+2] cycloaddition |
| CCO/C(=N/C)OC=N | 50 ± 1 | -19 ± 1 |  |

C=C(C)CCC(Cl)B(O)O

| product | barrier (kcal/mol) | reaction energy (kcal/mol) | kind |
|---|---|---|---|
| C=C(C)C.C=C(Cl)B(O)O | 52 ± 1 | +23 ± 1 |  |
| C=C1CCC(B(O)O)C1.Cl | 64 ± 1 | +9 ± 1 | loss of hydrogen chloride |
| C[C@@H]1CC[C@@H](Cl)B(O)OC1 | 74 ± 1 | -5 ± 1 |  |

C=N/C=C(C)\C(C=S)=N\O

| product | barrier (kcal/mol) | reaction energy (kcal/mol) | kind |
|---|---|---|---|
| C=N/C=C(C)\C(=C\S)N=O | 14 ± 1 | +11 ± 1 | [1,5] hydrogen shift |
| C[C@@]12C=NC[C@]1(C=S)N2O | 41 ± 2 | +1 ± 1 |  |

N#C[C@]1(N=O)[C@@H]2N[C@@H]21

| product | barrier (kcal/mol) | reaction energy (kcal/mol) | kind |
|---|---|---|---|
| N#C/C(=C\C=N)N=O | 20 ± 1 | -46 ± 1 |  |
| N#C/C(=N/[O-])C1C=[NH+]1 | 30 ± 2 | +17 ± 2 | ring opening |
| N#C/C(=C/C=N)N=O | 32 ± 2 | -39 ± 1 |  |
| N=C1N2[C@H]3[C@@H]2[C@@]13N=O | 92 ± 1 | +27 ± 1 |  |